Loss of methanol, calculated reaction energy (electronic energies, gas phase; products apart; closed-shell steps only)

reaction energy in eV
- COC(C)(CS)PCO → C/C(CS)=P\CO.CO: 0.66 ± 0.03
- COC(=O)C1CCCC1 → CO.O=C=C1CCCC1: 1.84 ± 0.02
- CO[C@H](C)C(=O)C[C@@H](C)CF → C=CC(=O)CC(C)CF.CO: 0.70 ± 0.03
- C=CC1(OC)CCS1 → C=CC1=CCS1.CO: 0.73 ± 0.02
- CO[C@H](C)[C@@H](C)BO → C/C=C(\C)BO.CO: 0.61 ± 0.02
- CBC(C)(C)C(C)(O)OC → C=C(O)C(C)(C)BC.CO: 1.02 ± 0.03
- CO[C@H]1CC[C@@H](C(C)C)C1 → CO.C[C@H]1C[C@H]2CC[C@@H]1C2: 0.24 ± 0.02
- CO[C@H]1CC[C@H](OC(C)=O)C1 → CC(=O)OC1CC=CC1.CO: 0.72 ± 0.02
- CC[C@H]1CC[C@@H](OC)C1 → CCC1CC=CC1.CO: 0.70 ± 0.02
- CO[C@H](C)[C@H](C)OC=O → C/C=C(/C)OC=O.CO: 0.76 ± 0.02